Calculated relative energies of isomers, kcal/mol (electronic energies, gas phase; best shapes found; ±0.5 kcal/mol)

COC(C)(C)C#N  0
CC(C)OCC#N  1
C=C(C)C(=N)CO  6
CC1(C)OCC1=N  14
CC1(C)OC=C1N  23

CC1NC(=O)CS1  0
O=C1CSCCN1  2
C=CSCC(N)=O  13
CC1OC(=N)CS1  17
N=C1CSCCO1  21
C=CSCC(=N)O  26
C=C(N)OCC=S  46

COCC(C#N)CS  0
COCC1CSC1=N  8
COCC1[C]NSC1  42
COCC1(CS)C=N1  42

CNC(C)C(=O)C=N  0
C/C=C(\C=N)ONC  43
C=C/C(=C\N)ONC  48

O[C@H]1C[C@H](F)SS1  0
O=CCC(F)SS  8
O/C=C\C(F)SS  13

CO[C@](C)(N)[C@@]1(O)C=N1  0
CO[C@](C)(N)C1=N[C@@H]1O  2
C=C(N=O)C(C)(N)OC  24
COC(C)(N)C1=CN1O  58

C=C1CO[C@H](C[C@H](C)F)C1  0
C=C(/C=C/CC(C)F)CO  8
C/C(=C\C=C/C(C)F)CO  9

C#CC(C)C#N  0
C=C1CC1C#N  2
CC1(C#N)C=C1  14
[C-]#[N+]C=C=CC  20
C#CC1CC1=N  36
C#CC1(C)C=N1  39

C#CCOS(=O)(=O)[O-]  0
O=S(=O)([O-])OC1=CC1  17
[C-]#CCOS(=O)(=O)O  38

CC(=O)OCC(C#N)CN  0
CC(=O)[C@H](N)[C@@H](C#N)CO  12
C=C(O)OCC(C#N)CN  27